Calculated reactions, lowest barriers found (electronic energies, gas phase; relative to separate molecules; from a machine-learned potential, ±2 kcal/mol)

From CN(N)[PH]#[N+][S-].N=C1CNN1S
- CN(N)PNSSN1NCC1=N: energy change -52.1 kcal/mol, barrier 26.7 kcal/mol